Calculated barriers for different R in [R]C1=CC(CO)C1 (ring opening) (gas phase, electronic energies; lowest routes found; from a machine-learned potential, ±0.5 kcal/mol)

R = acetamido: CC(=O)NC1=CC(CO)C1 → C=C(/C=C\CO)NC(C)=O

| R | barrier relative to R = H (kcal/mol) | reaction energy (kcal/mol) |
|---|---|---|
| propargyl | +3 | -6 |
| trifluoromethoxy | +3 | -5 |
| cyclopropyl | +3 | -5 |
| acetamido | +2 | -7 |
| chloromethyl | +4 | -6 |
| amino | +5 | -6 |
| H | 0 | -11 |
| 4-chlorophenyl | +4 | -3 |
(R = H: 35 kcal/mol)